Lowest calculated barriers found (gas phase, no zero-point energy; reactants and products apart; closed-shell steps only; machine-learned potential, ±3 kJ/mol)

Reactant: [O-]O/C=C1/C=CC=[S+]1
Product: c1csc(C2OO2)c1
Reaction energy: -56 kJ/mol
Barrier: 94 kJ/mol

Reactant: [O-]O/C=C1/C=CC=[S+]1
Product: O=CC1=CC=CS1=O
Reaction energy: -179 kJ/mol
Barrier: 128 kJ/mol

* * *

Reactant: N/C(F)=C\S.O=C1C(F)=C1F
Product: [NH2+]=C(F)C([S-])C1(O)C(F)=C1F
Reaction energy: +32 kJ/mol
Barrier: 112 kJ/mol

* * *

Reactant: PC=C=NC/C=C1/CN1
Product: C=C[C@]1([C@H](P)C#N)CN1
Reaction energy: -155 kJ/mol
Barrier: 93 kJ/mol

Reactant: PC=C=NC/C=C1/CN1
Product: P/C=C\N1CC1C1=NC1
Reaction energy: +28 kJ/mol
Barrier: 193 kJ/mol

Reactant: PC=C=NC/C=C1/CN1
Product: C=C=C1CN1.N#CCP
Reaction energy: +41 kJ/mol
Barrier: 206 kJ/mol

Reactant: PC=C=NC/C=C1/CN1
Product: P=C/C=N/C/C=C1/CN1
Reaction energy: -31 kJ/mol
Barrier: 217 kJ/mol

Reactant: PC=C=NC/C=C1/CN1
Product: C(/C/N=C1/CP1)=C1\CN1
Reaction energy: +7 kJ/mol
Barrier: 223 kJ/mol

Reactant: PC=C=NC/C=C1/CN1
Product: P/C=C1\NCC=C2CN21
Reaction energy: -64 kJ/mol
Barrier: 232 kJ/mol

Reactant: PC=C=NC/C=C1/CN1
Product: PC=C=NC[C@H]1[C@@H]2CN12
Reaction energy: +20 kJ/mol
Barrier: 293 kJ/mol

* * *

Reactant: COCC(=O)[SiH2]C(C)(C)O
Product: C=C(O)[SiH2]C(C)(C)O.C=O
Reaction energy: +55 kJ/mol
Barrier: 250 kJ/mol

Reactant: COCC(=O)[SiH2]C(C)(C)O
Product: COCC(=O)[SiH]1OC1(C)C.[H][H]
Reaction energy: +92 kJ/mol
Barrier: 263 kJ/mol

Reactant: COCC(=O)[SiH2]C(C)(C)O
Product: C=C(C)[SiH2]C(=O)COC.O
Reaction energy: +53 kJ/mol
Barrier: 292 kJ/mol

Reactant: COCC(=O)[SiH2]C(C)(C)O
Product: COCC(=O)[SiH]=C(C)C.O
Reaction energy: +130 kJ/mol
Barrier: 293 kJ/mol

Reactant: COCC(=O)[SiH2]C(C)(C)O
Product: COC[C@H]1O[Si@H]1C(C)(C)O
Reaction energy: -5 kJ/mol
Barrier: 294 kJ/mol

Reactant: COCC(=O)[SiH2]C(C)(C)O
Product: C.COCC(=O)[SiH2]C(C)=O
Reaction energy: +65 kJ/mol
Barrier: 395 kJ/mol